Computed barriers and reaction energies (electronic energies, gas phase; relative to separate molecules; ±0.03 eV)

CC(/C=[CH:1]/CCl)=[CH2:2].[CH:3]#[N:4]>>CC1=C[CH:1](CCl)[N:4]=[CH:3][CH2:2]1
formed C1–N4, C2–C3
activation energy 1.16 eV, reaction energy -1.10 eV

CC(/C=[CH:1]/CCl)=[CH2:2].N#[CH:3]>>CC(=C[CH:1](CCl)[C:3]#N)[CH3:2]
broken C3–H4; formed C1–C3, C2–H4
activation energy 1.60 eV, reaction energy -1.09 eV

C=C(C)/[CH:1]=C/[CH2:2]Cl.[CH:3]#[N:4]>>C=C(C)[CH:1](/C=[CH:2]/Cl)[CH:3]=[NH:4]
broken C2–H5; formed C1–C3, H5–N4
activation energy 1.74 eV, reaction energy -0.12 eV

C=C(C)/[CH:1]=[CH:2]/CCl.[CH:3]#[N:4]>>C=C(C)[CH:1]([CH2:2]CCl)[N+:4]#[C-:3]
broken C3–H5; formed C1–N4, C2–H5
activation energy 2.77 eV, reaction energy -0.19 eV

COC/[CH:1]=C/[CH2:2]Cl.[CH:3]#[N:4]>>COC[CH:1](/C=[CH:2]\Cl)[CH:3]=[NH:4]
broken C2–H5; formed C1–C3, H5–N4
activation energy 1.54 eV, reaction energy -0.42 eV

COC/[CH:1]=C/[CH2:2]Cl.[CH:3]#[N:4]>>COC[CH:1](/C=[CH:2]/Cl)[CH:3]=[NH:4]
broken C2–H5; formed C1–C3, H5–N4
activation energy 1.56 eV, reaction energy -0.37 eV

CO[CH2:2]/C=[CH:1]/CCl.[CH:3]#[N:4]>>CO/[CH:2]=C/[CH:1](CCl)[CH:3]=[NH:4]
broken C2–H5; formed C1–C3, H5–N4
activation energy 1.57 eV, reaction energy -0.52 eV

COC/[CH:1]=C/[CH2:2]Cl.[CH:3]#[N:4]>>COC[CH:1](/C=[CH:2]\Cl)[N:4]=[CH2:3]
broken C2–H5; formed C1–N4, H5–C3
activation energy 1.88 eV, reaction energy -0.05 eV

COC/[CH:1]=C/[CH2:2]Cl.[CH:3]#[N:4]>>COC[CH:1](/C=[CH:2]/Cl)[N:4]=[CH2:3]
broken C2–H5; formed C1–N4, H5–C3
activation energy 1.91 eV, reaction energy -0.10 eV

OC[CH2:2]/C=[CH:1]\CCl.[CH:3]#[N:4]>>OC/[CH:2]=C/[CH:1](CCl)[CH:3]=[NH:4]
broken C2–H5; formed C1–C3, H5–N4
activation energy 1.62 eV, reaction energy -0.29 eV

OCC/[CH:1]=C\[CH2:2]Cl.[CH:3]#[N:4]>>OCC[CH:1](/C=[CH:2]/Cl)[CH:3]=[NH:4]
broken C2–H5; formed C1–C3, H5–N4
activation energy 1.64 eV, reaction energy -0.32 eV

OC[CH2:2]/C=[CH:1]\CCl.[CH:3]#[N:4]>>OC/[CH:2]=C\[CH:1](CCl)[CH:3]=[NH:4]
broken C2–H5; formed C1–C3, H5–N4
activation energy 1.79 eV, reaction energy -0.39 eV

OC[CH2:2]/C=[CH:1]\CCl.[CH:3]#[N:4]>>OC/[CH:2]=C/[CH:1](CCl)[N:4]=[CH2:3]
broken C2–H5; formed C1–N4, H5–C3
activation energy 1.94 eV, reaction energy -0.11 eV

OCC/[CH:1]=C\[CH2:2]Cl.[CH:3]#[N:4]>>OCC[CH:1](/C=[CH:2]/Cl)[N:4]=[CH2:3]
broken C2–H5; formed C1–N4, H5–C3
activation energy 2.00 eV, reaction energy -0.11 eV

ClC/C=C\CC[OH:1].[CH:2]#[N:3]>>ClC/C=C\CC[O:1][CH:2]=[NH:3]
broken O1–H4; formed O1–C2, H4–N3
activation energy 2.50 eV, reaction energy -0.46 eV

C=C[CH2:2]/C=[CH:1]\CCl.[CH:3]#[N:4]>>C=C/[CH:2]=C/[CH:1](CCl)[CH:3]=[NH:4]
broken C2–H5; formed C1–C3, H5–N4
activation energy 1.55 eV, reaction energy -0.60 eV

C=CC/[CH:1]=C\[CH2:2]Cl.[CH:3]#[N:4]>>C=CC[CH:1](/C=[CH:2]/Cl)[CH:3]=[NH:4]
broken C2–H5; formed C1–C3, H5–N4
activation energy 1.64 eV, reaction energy -0.40 eV

C=C[CH2:2]/C=[CH:1]\CCl.[CH:3]#[N:4]>>C=C/[CH:2]=C/[CH:1](CCl)[N:4]=[CH2:3]
broken C2–H5; formed C1–N4, H5–C3
activation energy 1.92 eV, reaction energy -0.35 eV